Computed reactions, easiest found (electronic energies, gas phase; ±2 kJ/mol)

FCC1C=CC=C1
* FCC1=CC=CC1, activation energy 121 kJ/mol   reaction energy -6 kJ/mol
* F[C@@H]1C=C[C@@H]2C[C@H]12, activation energy 311 kJ/mol   reaction energy +37 kJ/mol